Computed reactions and their energies (electronic energies, gas phase; products apart; ±0.6 kcal/mol)

reaction, reaction energy (kcal/mol)
CNC(F)C(C)(C)C >> C/N=C/C(C)(C)C.F  13
CNC(F)C(C)(C)C >> CC(C)(C)C=N.CF  23
CNC(F)C(C)(C)C >> C/N=C(\F)C(C)(C)C.[H][H]  27
CNC(F)C(C)(C)C >> C/N=C\F.CC(C)C  21
CNC(F)C(C)(C)C >> C/N=C/F.CC(C)C  21